Calculated start, saddle point and product (gas phase, electronic energies; from a machine-learned potential, ±3 kJ/mol)

CC(=O)OC1CS1.[Cl-] → CC(=O)OC(Cl)C[S-]

Start (Å)
C 1.468 0.710 -1.285
S 0.439 2.084 -1.966
C 0.062 0.362 -1.463
O -0.817 0.049 -0.434
C -0.511 0.301 0.867
C -1.211 -0.684 1.746
O 0.204 1.192 1.237
H 2.164 0.262 -1.976
H 1.824 0.871 -0.282
H -0.185 -0.274 -2.298
H -0.637 -1.608 1.651
H -1.202 -0.328 2.772
H -2.227 -0.859 1.400
Cl 1.523 -2.216 0.181

Saddle point (Å), 60 kJ/mol above the start
C 1.427 0.915 -1.287
S 0.162 2.001 -2.036
C 0.465 -0.174 -1.239
O -0.499 -0.348 -0.290
C -0.310 -0.027 1.013
C -1.522 -0.462 1.786
O 0.653 0.507 1.483
H 2.234 0.669 -1.969
H 1.790 1.242 -0.324
H 0.183 -0.657 -2.154
H -1.612 -1.544 1.716
H -1.416 -0.158 2.821
H -2.414 -0.020 1.347
Cl 1.755 -2.081 -0.715

Product (Å), +21 kJ/mol from the start
C 1.277 0.728 -1.194
S -0.106 1.863 -1.505
C 0.762 -0.686 -1.061
O -0.276 -0.885 -0.138
C -0.244 -0.226 1.047
C -1.645 0.002 1.527
O 0.757 0.085 1.631
H 1.973 0.705 -2.034
H 1.837 0.994 -0.300
H 0.361 -1.045 -2.000
H -2.206 -0.931 1.504
H -1.628 0.415 2.530
H -2.104 0.701 0.830
Cl 2.135 -1.861 -0.688

Bond lengths, start to saddle to product (Å; atoms in order): S2–C3 1.83, 2.34, 2.73; C3–Cl14 3.39, 2.36, 1.84


CC1(C)CSSN(N)C1Br → CC1(C)CS(=S)N(N)C1Br ([1,2] shift of a group)

Start (Å)
C 1.072 -1.471 0.508
C 0.329 -0.489 -0.398
C -0.291 -1.283 -1.555
C 1.316 0.522 -1.070
S 1.357 2.200 -0.371
S 1.155 1.623 1.571
N -0.415 0.985 1.559
N -1.385 1.946 1.957
C -0.782 0.269 0.350
Br -2.261 -0.949 0.873
H 1.588 -0.971 1.322
H 1.807 -2.015 -0.085
H 0.371 -2.192 0.928
H -0.942 -0.654 -2.164
H 0.511 -1.659 -2.191
H -0.866 -2.130 -1.193
H 1.033 0.673 -2.113
H 2.320 0.099 -1.048
H -2.180 1.422 2.306
H -1.697 2.470 1.139
H -1.283 0.948 -0.346

Saddle point (Å), 115 kJ/mol above the start
C 0.996 -1.344 0.543
C 0.283 -0.440 -0.459
C -0.173 -1.293 -1.646
C 1.272 0.593 -1.083
S 1.377 2.263 -0.387
S 1.921 2.024 1.474
N -0.656 0.581 1.580
N -1.545 1.464 2.040
C -0.884 0.303 0.211
Br -2.628 -0.740 0.123
H 1.454 -0.774 1.345
H 1.769 -1.912 0.023
H 0.289 -2.050 0.978
H -0.811 -0.728 -2.327
H 0.707 -1.626 -2.197
H -0.720 -2.171 -1.312
H 0.984 0.790 -2.119
H 2.275 0.165 -1.087
H -1.548 1.537 3.043
H -2.453 1.503 1.592
H -1.156 1.199 -0.354

Product (Å), +32 kJ/mol from the start
C 0.824 -1.522 0.613
C 0.242 -0.582 -0.439
C -0.110 -1.348 -1.706
C 1.224 0.553 -0.752
S 1.052 1.837 0.538
S 2.420 1.565 1.879
N -0.468 1.130 1.068
N -1.345 2.152 1.485
C -0.959 0.206 0.080
Br -2.358 -0.908 0.869
H 1.068 -0.995 1.532
H 1.738 -1.970 0.222
H 0.120 -2.321 0.837
H -0.542 -0.691 -2.462
H 0.783 -1.809 -2.124
H -0.829 -2.137 -1.483
H 0.978 1.042 -1.696
H 2.266 0.243 -0.753
H -1.871 1.797 2.271
H -1.995 2.394 0.743
H -1.483 0.708 -0.742

Changing bonds at start, saddle and product (Å; atoms numbered as listed): S6–N7 1.70, 2.95, 3.03; S5–N7 2.89, 3.29, 1.76